Calculated relative energies of isomers, eV (electronic energies, gas phase; best shapes found; machine-learned potential, ±0.03 eV)

CCC1=CCC=C/C1=C\F < C=CC1=CCCC/C1=C\F < C=CC1=C(CF)C[C@H]2C[C@@H]12 < C/C=C1\C(=C\F)C[C@H]2C[C@@H]12
0.00, 0.27, 0.68, 0.69

C=N/C(O)=C/N=C/C < C=NC(=O)C(C)N=C < C=N/C(O)=C\N=C/C < CC1=N[C@H]2CN[C@@]12O < C=N[C@]1(O)C=N[C@H]1C
0.00, 0.04, 0.38, 0.76, 0.80

C=CC1(N=C)C=CCC1 < C=N[C@]12CC=C[C@H]1[C@H]2C < C=C[C@]12CC=C[C@H]1N2C
0.00, 0.13, 0.48

C=CC1C=NCNC1=S < S=C1NCN[C@H]2C=C[C@@H]12 < S/C1=C/C=C\C=N/CN1 < N=CNC(=S)C1C=CC1 < SC1=NCN[C@H]2C=C[C@@H]12 < C=N[C@H]1C=C[C@H]1C(N)=S < S=C1/C=C/C=C\NCN1 < [S-]C1=NC[NH2+][C@H]2C=C[C@@H]12 < S\C1=C/C=C\C=N\CN1
0.00, 0.44, 0.66, 0.78, 0.87, 1.02, 1.23, 2.16, 2.41